Calculated relative energies of isomers, kcal/mol (gas phase, electronic energies; best shapes found; machine-learned potential, ±0.6 kcal/mol)

isomer,energy
CC1=CC(=N)NNC1,0.0
C=C(C)CC(=N)N=N,21.9
C=C(C)CNN=C=N,27.6